Addition, calculated barrier and reaction energy (gas phase, electronic energies; relative to separate molecules; closed-shell steps only; from a machine-learned potential)

(barrier, reaction energy; kJ/mol)
S.c1c[nH]c(-c2cccs2)c1>>SC1C=C(c2ccc[nH]2)SC1  185 ± 9  -14 ± 3
N#CCc1ccc[nH]1.NN>>N=C(Cc1ccc[nH]1)NN  210 ± 3  -74 ± 3
Nc1ccc[nH]1.Oc1ccccc1>>NC1=CC[C@@H]([C@H]2C=CC=CC2=O)N1  157 ± 4  56 ± 4
Br.Cc1ccc(-c2ccc[nH]2)cc1>>CC1=CC=C(c2ccc[nH]2)CC1Br  143 ± 4  33 ± 4
FC(F)(F)c1ccc[nH]1.c1cc[nH]c1>>FC(F)(F)[C@@]1([C@@H]2C=CN=C2)CC=CN1  240 ± 4  63 ± 4
C#N.C=CCc1ccc[nH]1>>N=CC/C=C\c1ccc[nH]1  147 ± 3  -46 ± 3
CS.Cc1ccc[nH]1>>CSC1C=C(C)NC1  184 ± 2  -4 ± 2
C=C/C=C/OC.Nc1ccc[nH]1>>CO/C=C/[C@@H](C)[C@H]1C=CNC1=N  143 ± 4  -56 ± 4
[SiH3]c1ccc[nH]1.c1ccncc1>>C1=CC([SiH2]c2ccc[nH]2)N=CC1  166 ± 4  -11 ± 4
C=C/C=C/OC.CP(C)c1ccc[nH]1>>COC/C=C/Cn1cccc1P(C)C  313 ± 4  -54 ± 4
C=CO.CCc1ccc[nH]1>>CCC1=C[C@@H]([C@@H](C)O)C=N1  186 ± 3  -33 ± 3
Clc1ccc[nH]1.O=[O+][O-]>>OOOC1C=CC(Cl)=N1  21 ± 9  -145 ± 3
c1c[nH]c(-c2cccs2)c1.c1ccoc1>>C1=COC(n2cccc2-c2cccs2)C1  271 ± 5  -23 ± 4
OCc1ccc[nH]1.[SiH4]>>OCC1([SiH3])C=CCN1  176 ± 2  2 ± 2
CBC.NCc1ccc[nH]1>>CBCC1(CN)C=CCN1  219 ± 3  33 ± 3